Substituent effects on [R]C(F)CC=C (loss of hydrogen fluoride), computed (gas phase, no zero-point energy; products apart; closed-shell steps only; lowest routes found; ±0.5 kcal/mol)

R = tert-butyl: C=CCC(F)C(C)(C)C → C=C/C=C/C(C)(C)C.F

barrier, reaction energy (kcal/mol)
fluoromethyl: 61, 10
formyl: 60, 5
tert-butyl: 56, 10
H: 61, 9
4-pyridyl: 59, 6
dihydroxyboryl: 56, 8